Loss of hydrogen chloride, calculated (gas phase, no zero-point energy; products apart; closed-shell steps only; ±0.02 eV)

barrier, reaction energy in eV
NC(O)(Cl)CC=O | Cl.NC(=O)CC=O | 0.21 | -0.22
NC(O)(Cl)Cc1ccc(F)cc1 | Cl.N=C(O)Cc1ccc(F)cc1 | 0.83 | +0.32
NC(O)(Cl)CC=O | Cl.N=C(O)CC=O | 0.88 | +0.35
C=C[C@@H](C)[C@H](Cl)NCF | C=CC(C)/C=N/CF.Cl | 1.17 | +0.68
CC(Cl)=C=CCl | C=C=C=CCl.Cl | 2.72 | +1.11